Calculated reactions, lowest barriers found (electronic energies, gas phase; reactants and products apart; closed-shell steps only)

reaction, reaction energy, barrier (eV)
C=CC(C=C)(/C=C\C#N)CC>>C=C[C@]1(CC)[C@H]2[C@@H]1C[C@H]2C#N,0.30 ± 0.03,2.83 ± 0.09
C=CC(C=C)(/C=C\C#N)CC>>C#C.C=C/C(=C\CC#N)CC,1.44 ± 0.03,3.14 ± 0.03
C=CC(C=C)(/C=C\C#N)CC>>C=CC1(C=C)[C@H](C)[C@H]1C=C=N,1.15 ± 0.03,3.74 ± 0.09
C=CC(C=C)(/C=C\C#N)CC>>C=CC1(/C=C\C#N)CCCC1,-0.77 ± 0.03,4.48 ± 0.03
C=NC(N)O.CN(S)NCN>>CN(NCN)SC/N=C/N.O,-0.56 ± 0.03,1.65 ± 0.03
CC(C)(C)/[O+]=C(\Cl)CCC(=O)O>>CC(C)(C)O/C(Cl)=C\CC(O)=[OH+],0.57 ± 0.04,3.58 ± 0.04
COc1ccc(C(Cl)Cl)cc1>>COC1=CC(Cl)/C(=C\Cl)C=C1,1.01 ± 0.03,2.08 ± 0.03
COc1ccc(C(Cl)Cl)cc1>>C=O.ClC(Cl)c1ccccc1,0.59 ± 0.03,4.68 ± 0.04
COc1ccc(C(Cl)Cl)cc1>>COC1=C=CC(C(Cl)Cl)=CC1,3.04 ± 0.04,4.85 ± 0.03
C=CSN=N.C[C@]1(S)C[C@@H]1Br>>C[C@@H](SN=N)S[C@@]1(C)C[C@@H]1Br,-1.06 ± 0.03,2.03 ± 0.09
C=CSN=N.C[C@]1(S)C[C@@H]1Br>>C[C@]1(SCCSN=N)C[C@@H]1Br,-0.94 ± 0.03,2.25 ± 0.04
CC(=S)[C@H]1C[C@@H]1S[SiH3]>>C/C(S)=C/C=C/S[SiH3],-0.19 ± 0.03,1.71 ± 0.09
CC(=S)[C@H]1C[C@@H]1S[SiH3]>>C=C(/C=C(/C)S)S[SiH3],-0.13 ± 0.02,2.06 ± 0.09
CC(=S)[C@H]1C[C@@H]1S[SiH3]>>CC(=S)C([SiH3])CC=S,0.51 ± 0.02,2.41 ± 0.03
CC(=S)[C@H]1C[C@@H]1S[SiH3]>>CC(=S)C(C=S)C[SiH3],0.53 ± 0.02,2.43 ± 0.02
CC(=S)[C@H]1C[C@@H]1S[SiH3]>>C=C(S)[C@H]1C[C@@H]1S[SiH3],0.33 ± 0.02,2.59 ± 0.03
CC(=S)[C@H]1C[C@@H]1S[SiH3]>>C/C(S)=C1/CC1S[SiH3],0.67 ± 0.02,2.87 ± 0.02
CC(=S)[C@H]1C[C@@H]1S[SiH3]>>C=CC(C)=S.[CH]S[SiH3],3.29 ± 0.02,3.19 ± 0.02
CCNC(=O)N(N)CO>>CC/N=C(/O)N(N)CO,1.03 ± 0.03,2.32 ± 0.03
C[C@H]1C[C@@](O)(OCO)[C@@H]1C>>C[C@H]1CC(=O)[C@@H]1C.OCO,0.46 ± 0.02,2.09 ± 0.02
C[C@H]1C[C@@](O)(OCO)[C@@H]1C>>CC(C)C(C)C(=O)OCO,-1.16 ± 0.02,2.87 ± 0.02
C[C@]1([C@H]2CCO2)CS1>>C=C(CS)C1CCO1,0.30 ± 0.02,2.51 ± 0.02
C[C@]1([C@H]2CCO2)CS1>>C/C(=C/S)C1CCO1,0.20 ± 0.02,2.52 ± 0.09
C[C@]1([C@H]2CCO2)CS1>>C=C.CC1(C=O)CS1,0.36 ± 0.03,2.74 ± 0.03
C[C@]1([C@H]2CCO2)CS1>>C=CC1(C)CS1.C=O,0.60 ± 0.02,2.99 ± 0.02
C/C(CBr)=C(\C)OC(=O)[SiH3]>>C/C(CBr)=C(\C)O[SiH3].[C-]#[O+],-0.70 ± 0.03,1.21 ± 0.03
C/C(CBr)=C(\C)OC(=O)[SiH3]>>CC(=O)/C(C)=C/Br.O=C[SiH3],1.23 ± 0.03,2.59 ± 0.03
C/C(CBr)=C(\C)OC(=O)[SiH3]>>CC(=O)/C(C)=C\Br.O=C[SiH3],1.40 ± 0.03,2.66 ± 0.03
CCCC(=N)C(C)F>>C=CC(=N)CCC.F,0.58 ± 0.02,2.67 ± 0.02
CCCC(=N)C(C)F>>C=C.C=C(N)C(C)F,1.21 ± 0.02,2.69 ± 0.03
CCCC(=N)C(C)F>>CCC/C(N)=C(/C)F,0.20 ± 0.02,2.99 ± 0.02
CCCC(=N)C(C)F>>C=CC.CC(F)C=N,1.21 ± 0.02,3.47 ± 0.03
CCCC(=N)C(C)F>>CC(F)C#N.CCC,0.49 ± 0.02,4.44 ± 0.02
CCCC(=N)C(C)F>>CCCC#N.CCF,0.28 ± 0.02,4.45 ± 0.03
C1=C2CCC(C2)OC1>>C=CC(=C)CCC=O,-0.75 ± 0.01,1.33 ± 0.02
C1=C2CCC(C2)OC1>>OCC=C1CC=CC1,-0.87 ± 0.01,2.87 ± 0.01